Lowest calculated barriers found (gas phase, no zero-point energy; products apart; ±2 kJ/mol)

**C=CC(=O)OCCl**
1. C=O.O=C=CCCl; barrier 207 kJ/mol, reaction energy 144 kJ/mol  (loss of formaldehyde)
2. CC=C=O.O=CCl; barrier 250 kJ/mol, reaction energy 91 kJ/mol
3. ClCOC1=CCO1; barrier 272 kJ/mol, reaction energy 174 kJ/mol  (ring closure (ring of 4))
4. Cl.O=C1C=CCO1; barrier 323 kJ/mol, reaction energy -14 kJ/mol  (loss of hydrogen chloride)
5. C=C=C(O)OCCl; barrier 332 kJ/mol, reaction energy 182 kJ/mol  ([1,3] hydrogen shift)
6. C=C[C]O.O=CCl; barrier 398 kJ/mol, reaction energy 296 kJ/mol